Calculated barriers for different R in [R]C[Si](C)(C)Cl with hydrogen sulfide (electronic energies, gas phase; reactants and products apart; closed-shell steps only; lowest routes found; from a machine-learned potential, ±0.5 kcal/mol)

R = aminomethyl: C[Si](C)(Cl)CCN.S → C.C[Si](S)(Cl)CCN

| R | barrier relative to R = H (kcal/mol) | reaction energy (kcal/mol) |
|---|---|---|
| aminomethyl | 7.0 | -17.6 |
| fluoro | -1.5 | -14.4 |
| hydroxy | 6.2 | -16.1 |
| hydroxymethyl | 5.7 | -14.9 |
| cyclobutyl | -1.4 | -16.0 |
| H | 0.0 | -15.7 |
| bromo | 6.6 | -14.8 |
| dimethylphosphino | -0.1 | -16.5 |
(R = H: 52.8 kcal/mol)